Lowest calculated barriers found (electronic energies, gas phase; products apart)

reactant: NCN(O)SS
product: NC[NH+](O)S[S-]
barrier: 31.4 ± 0.4 kcal/mol
reaction energy: 9.5 ± 0.4 kcal/mol

reactant: NCN(O)SS
product: C=N.N#SS.O
barrier: 53.3 ± 0.4 kcal/mol
reaction energy: 21.5 ± 0.4 kcal/mol

reactant: NCN(O)SS
product: NCN=O.SS
barrier: 55.4 ± 0.4 kcal/mol
reaction energy: 22.3 ± 0.4 kcal/mol

reactant: NCN(O)SS
product: NCN=S.OS
barrier: 65.0 ± 2.0 kcal/mol
reaction energy: 21.6 ± 2.0 kcal/mol